Lowest calculated barriers found (gas phase, electronic energies; products apart; machine-learned potential)

Reactant: C/C=C(C)/C=C/OCC
Product: C/C=C(\C)CC=O.C=C
Barrier: 52.7 ± 0.4 kcal/mol
Reaction energy: 14.6 ± 0.4 kcal/mol

Reactant: C/C=C(C)/C=C/OCC
Product: C/C=C(\C)C(C=O)CC
Barrier: 62.1 ± 2.0 kcal/mol
Reaction energy: -11.1 ± 0.4 kcal/mol

Reactant: C/C=C(C)/C=C/OCC
Product: C/C=C(C)/C=C/O.C=C
Barrier: 70.6 ± 0.4 kcal/mol
Reaction energy: 18.9 ± 0.4 kcal/mol